Loss of water, calculated (gas phase, no zero-point energy; products apart; closed-shell steps only; machine-learned potential)

reaction energy, barrier in kcal/mol
- CCCC(O)(CC)CO → CC/C=C(/CC)CO.O: 15.8 ± 0.4, 66.0 ± 0.4
- CCC(O)(F)CCCl → C/C=C(\F)CCCl.O: 22.5 ± 0.6, 79.5 ± 0.6
- CC1=C(SO)OC(C)CC1 → C=C1CCC(C)OC1=S.O: -2.0 ± 0.7, 59.0 ± 0.7
- C[C@@](O)(F)O[C@H](F)Br → C=C(F)OC(F)Br.O: 31.3 ± 0.6, 81.2 ± 0.6
- COCN(C)[C@@H](C)[C@H](C)O → C=CC(C)N(C)COC.O: 15.0 ± 0.7, 72.4 ± 0.7
- CNCC(N)(O)CC=O → CNCC(=N)CC=O.O: 15.1 ± 0.6, 57.5 ± 0.6
- C=CC(F)(S)NN(O)C(O)=S → C=CC(F)(S)/N=N/C(O)=S.O: -12.7 ± 0.8, 51.4 ± 0.8
- NC1(O)CCC(=O)C1 → NC1=CC(=O)CC1.O: 3.9 ± 0.6, 53.2 ± 0.6
- C=C(O)C(=S)NC → C#CC(=S)NC.O: 36.3 ± 0.5, 83.1 ± 0.5
- C[C@@](N)(O)[C@@H]1NC1=O → C/C(N)=C1/NC1=O.O: 21.9 ± 0.6, 64.9 ± 0.6